Computed reactant, transition state and product (gas phase, electronic energies; ±2 kJ/mol)

C=C=CC(C)(C#N)SC → C=C/C=C(/C)C#N.C=S

Start (Å)
C 1.794 -0.419 2.231
C 0.892 -0.731 1.340
C 0.001 -1.030 0.430
C -0.215 -0.251 -0.845
C -0.190 -1.185 -2.058
C 0.795 0.800 -1.001
N 1.576 1.645 -1.115
S -1.873 0.526 -0.833
C -1.684 1.667 0.544
H 1.564 0.257 3.041
H 2.793 -0.828 2.175
H -0.666 -1.874 0.565
H 0.780 -1.673 -2.128
H -0.378 -0.626 -2.973
H -0.961 -1.945 -1.941
H -0.908 2.399 0.330
H -2.640 2.176 0.647
H -1.457 1.132 1.463

Saddle point (Å), 163 kJ/mol above the start
C 1.094 -0.100 2.488
C 0.317 -0.199 1.416
C 0.123 -1.006 0.293
C 0.062 -0.386 -0.982
C -0.147 -1.249 -2.205
C 0.979 0.723 -1.183
N 1.710 1.607 -1.337
S -1.777 0.617 -0.798
C -1.458 1.613 0.517
H 0.905 0.650 3.242
H 1.951 -0.745 2.620
H -0.365 -1.969 0.389
H 0.778 -1.763 -2.458
H -0.452 -0.642 -3.054
H -0.919 -1.987 -2.001
H -0.847 2.496 0.375
H -2.218 1.654 1.288
H -0.515 0.724 1.265

Product (Å), 14 kJ/mol from the start
C 0.814 -1.205 2.917
C 0.821 -0.503 1.777
C 0.603 -1.118 0.484
C 0.581 -0.467 -0.695
C 0.332 -1.127 -2.017
C 0.793 0.952 -0.724
N 0.966 2.097 -0.776
S -2.777 1.046 -0.930
C -2.351 2.591 -0.763
H 0.975 -0.726 3.871
H 0.646 -2.274 2.915
H 0.434 -2.190 0.468
H 1.172 -0.970 -2.692
H -0.557 -0.704 -2.484
H 0.185 -2.195 -1.879
H -1.327 2.916 -0.919
H -3.077 3.348 -0.482
H 0.990 0.567 1.800

Changing bonds at start, saddle and product (Å; atoms numbered as listed): C4–S8 1.83, 2.10, 3.69; C9–H18 1.09, 1.50, 4.67; C2–H18 3.00, 1.25, 1.08


CC/C=C/C(=O)CC → CC/C(O)=C/C1CC1

Start (Å)
C 0.265 -1.232 -3.300
C -0.868 -0.710 -2.418
C -0.347 0.156 -1.320
C -0.413 -0.134 -0.018
C 0.164 0.770 1.011
O 0.660 1.843 0.729
C 0.105 0.263 2.434
C 0.594 1.270 3.457
H 0.938 -1.866 -2.725
H 0.849 -0.407 -3.708
H -0.125 -1.813 -4.133
H -1.435 -1.542 -1.998
H -1.558 -0.126 -3.031
H 0.147 1.081 -1.602
H -0.885 -1.049 0.324
H -0.923 -0.047 2.635
H 0.697 -0.657 2.467
H 1.608 1.591 3.230
H 0.582 0.838 4.456
H -0.035 2.157 3.455

Saddle point (Å), 246 kJ/mol above the start
C 0.092 -0.588 -2.309
C -1.463 -0.701 -2.338
C -1.156 0.210 -1.253
C -1.005 -0.136 0.118
C 0.249 0.193 0.619
O 1.118 0.695 -0.181
C 0.670 -0.130 2.025
C 1.146 1.118 2.760
H 0.529 -1.537 -2.019
H 0.645 0.133 -1.390
H 0.482 -0.134 -3.212
H -1.833 -1.678 -2.057
H -1.924 -0.292 -3.226
H -0.999 1.243 -1.540
H -1.646 -0.860 0.597
H -0.163 -0.595 2.554
H 1.485 -0.855 1.973
H 1.967 1.582 2.216
H 1.487 0.872 3.764
H 0.340 1.847 2.843

Product (Å), 75 kJ/mol from the start
C -0.134 -0.479 -2.513
C -1.592 -0.804 -2.361
C -0.970 0.221 -1.458
C -0.765 -0.102 -0.023
C 0.417 0.031 0.593
O 1.538 0.477 -0.044
C 0.678 -0.261 2.033
C 1.046 0.996 2.818
H 0.573 -1.219 -2.167
H 1.309 0.631 -0.967
H 0.170 0.080 -3.384
H -1.842 -1.756 -1.918
H -2.267 -0.461 -3.129
H -1.230 1.248 -1.687
H -1.607 -0.444 0.561
H -0.210 -0.729 2.456
H 1.494 -0.982 2.095
H 1.930 1.468 2.394
H 1.252 0.754 3.859
H 0.230 1.718 2.788

Changing bonds at start, saddle and product (Å; atoms numbered as listed): C1–H10 1.09, 1.29, 2.39; C1–C3 2.49, 1.82, 1.52; O6–H10 4.98, 1.42, 0.96